Calculated reactions, lowest barriers found (gas phase, electronic energies; products apart; closed-shell steps only; from a machine-learned potential)

From CC1(OC=C=O)C=N1
- CC12C=[N+]1C([O-])=CO2: Ea = 88 ± 9 kJ/mol   energy change 80 ± 9 kJ/mol
- [C-]#[N+]C(C)OC=C=O: Ea = 180 ± 2 kJ/mol   energy change -73 ± 2 kJ/mol
- C=C1C=N1.O=CC=O: Ea = 253 ± 3 kJ/mol   energy change 68 ± 2 kJ/mol


From C[C@H]1OC(=O)[C@]2(Br)C[C@H]1N2O
- Br.C[C@H]1OC(=O)[C@]2(N=O)C[C@H]12: Ea = 222 ± 3 kJ/mol   energy change 63 ± 3 kJ/mol


From CC1CNC(C)(C)C1=C=O
- C=C(C)C(=C=O)C(C)CN: Ea = 298 ± 3 kJ/mol   energy change 42 ± 3 kJ/mol
- C.CC1=NCC(C)C1=C=O: Ea = 378 ± 9 kJ/mol   energy change 24 ± 3 kJ/mol
- C=NC(C)(C)C(=C=O)CC: Ea = 441 ± 3 kJ/mol   energy change 60 ± 3 kJ/mol